CCc1ccc[nH]1 with 12 partners: lowest calculated barriers found (gas phase, electronic energies; relative to separate molecules; products apart, ions in contact; machine-learned potential, ±0.8 kcal/mol)

| partner | products | barrier (kcal/mol) | reaction energy (kcal/mol) |
|---|---|---|---|
| isoprene | CCC1=C[C@H]2CC(C)=CC[C@H]2N1 | 33.0 | -18.6 |
| phosphaethene | CC[C@]12C=C[C@H](N1)PC2 | 10.6 | -13.2 |
| vinyl alcohol | CC[C@]12C=C[C@H](N1)[C@H](O)C2 | 31.1 | -5.5 |
| nitrone | CN(O)CCCc1ccc[nH]1 | 45.1 | -19.9 |
| dimethylborane | C.CBn1cccc1CC | 25.6 | -28.4 |
| furan | CC[C@]12C=C[C@H](N1)[C@@H]1C=CO[C@@H]12 | 34.5 | +7.9 |
| acetic acid | CCC1=CC(OC(C)=O)CN1 | 34.1 | +6.8 |
| pyridine | CC[C@]12C=C[C@H](N1)[C@H]1C=CC=N[C@H]12 | 42.4 | +24.0 |
| hydrogen fluoride | CCC1(F)CC=CN1 | 39.7 | +2.8 |
| phenol | CCC1=CC[C@H]([C@@H]2C=CC=CC2=O)N1 | 38.9 | +14.5 |
| formic acid | CCC1=CCC(OC=O)N1 | 29.7 | +3.4 |
| imidazole | CCC1=[NH+]CC=C1.c1c[n-]cn1 | 38.8 | +35.4 |